Calculated reactions, lowest barriers found (gas phase, no zero-point energy; products apart; from a machine-learned potential)

Reactions of C=C1COC(O)S1

| product | reaction energy (kcal/mol) | barrier (kcal/mol) |
|---|---|---|
| C=C(S)COC=O | -4.4 ± 0.5 | 36.4 ± 0.5 |
| CC(=S)COC=O | -8.1 ± 0.5 | 40.2 ± 0.5 |
| C=C(CO)SC=O | 2.2 ± 0.5 | 45.2 ± 0.5 |
| C=C1CS1.O=CO | 15.4 ± 0.5 | 52.5 ± 2.1 |
| C=C(C)SC(=O)O | -19.9 ± 0.5 | 68.8 ± 0.5 |